Computed reactions and their energies (electronic energies, gas phase; products apart; closed-shell steps only; from a machine-learned potential, ±0.02 eV)

CCSC(N)(C=N)CO
- C=O.CCS/C(N)=C/N: reaction energy 0.88 eV  (loss of formaldehyde)
- CCS[C@]1(N)CO[C@H]1N: reaction energy 0.31 eV
- CCS.N=C=C(N)CO: reaction energy 1.54 eV
- C=O.CCSC(N)C=N: reaction energy 1.00 eV  (loss of formaldehyde)
- N[C@H]1CCS[C@]1(N)CO: reaction energy -0.71 eV

* * *

FC#CC1(Cl)C=C1
- FC#CC1=CC1Cl: reaction energy -0.22 eV  ([1,3] shift of a group)
- FC(Cl)=C=C1C=C1: reaction energy -0.42 eV  ([1,3] shift of a group)
- F[C]C(Cl)=C1C=C1: reaction energy 0.56 eV  ([1,2] shift of a group)

* * *

C/C=C(\C)OC(Cl)CO
- C/C=C(\C)O/C=C/O.Cl: reaction energy 0.86 eV  (loss of hydrogen chloride)
- C/C=C(\C)OCC=O.Cl: reaction energy 0.45 eV  (loss of hydrogen chloride)
- C=C(Cl)O/C(C)=C/C.O: reaction energy 0.60 eV  (loss of water)

* * *

CC(P)C1(F)CC1
- CC(P)=C1CC1.F: reaction energy 0.87 eV  (loss of hydrogen fluoride)
- C=C(CF)C(C)P: reaction energy -0.23 eV
- C=C[C@H](F)[C@H](C)P: reaction energy -0.25 eV
- CC[C@]1(F)P[C@H]1C: reaction energy -0.44 eV
- CC(P)C1=CC1.F: reaction energy 1.57 eV  (loss of hydrogen fluoride)
- C.FC1(C=P)CC1: reaction energy 1.04 eV  (loss of methane)